Computed reactions, easiest found (gas phase, no zero-point energy; reactants and products apart; closed-shell steps only)

From C=C(O)NCC.CC(Cl)=C=N
  CCNC(=O)CC(C)(Cl)[C]N   energy change -32 ± 1 kcal/mol, barrier 17 ± 1 kcal/mol
  CC/N=C(\O)CC(C)(Cl)[C]N   energy change -16 ± 1 kcal/mol, barrier 23 ± 1 kcal/mol
  CC/N=C(/O)CC(=N)C(C)Cl   energy change -48 ± 1 kcal/mol, barrier 35 ± 1 kcal/mol
  CC/N=C(/O)CC(C)(Cl)C=N   energy change -45 ± 1 kcal/mol, barrier 45 ± 1 kcal/mol

From CC(=S)C1C=NC1
  C=N/C=C\C(C)=S   energy change -9 ± 1 kcal/mol, barrier 30 ± 1 kcal/mol
  C#[N+]C/C=C(\C)[S-]   energy change +45 ± 2 kcal/mol, barrier 48 ± 2 kcal/mol
  C/C(S)=C1\C=NC1   energy change 0 ± 1 kcal/mol, barrier 56 ± 1 kcal/mol
  C[C@]1(S)[C@H]2C=N[C@H]21   energy change +21 ± 1 kcal/mol, barrier 56 ± 1 kcal/mol
  C=C(S)C1C=NC1   energy change +3 ± 1 kcal/mol, barrier 59 ± 1 kcal/mol
  C[C@H]1S[C@@H]2N=C[C@H]12   energy change +1 ± 1 kcal/mol, barrier 60 ± 1 kcal/mol

From O=BCN=C=O.S=C1SC12CO2
  O=C=NCB1OC(=S)C2(CO2)S1   energy change -55 ± 1 kcal/mol, barrier 11 ± 1 kcal/mol

From O[C@H]1N[C@H]2C[C@@]12CCl
  N[C@H]1C[C@]1(C=O)CCl   energy change -20 ± 1 kcal/mol, barrier 43 ± 1 kcal/mol
  C=C1CC1NC=O.Cl   energy change 0 ± 1 kcal/mol, barrier 50 ± 1 kcal/mol
  O=CN[C@H]1C[C@@H]1CCl   energy change -30 ± 1 kcal/mol, barrier 61 ± 1 kcal/mol

From COC(N)=C=CCCl
  C/C(=C\CCl)C(N)=O   energy change -51 ± 1 kcal/mol, barrier 52 ± 1 kcal/mol
  C=O.NC#CCCCl   energy change +16 ± 1 kcal/mol, barrier 53 ± 1 kcal/mol
  C=C/C(Cl)=C(\N)OC   energy change -14 ± 1 kcal/mol, barrier 53 ± 1 kcal/mol
  C/C(=C/CCl)C(N)=O   energy change -51 ± 1 kcal/mol, barrier 55 ± 1 kcal/mol
  CO/C(N)=C1/CC1Cl   energy change +1 ± 1 kcal/mol, barrier 60 ± 1 kcal/mol
  CO.N=C=C=CCCl   energy change +26 ± 1 kcal/mol, barrier 62 ± 1 kcal/mol

From CCC(C)(NC)SSC
  C=C(CC)NC.CSS   energy change +23 ± 1 kcal/mol, barrier 35 ± 1 kcal/mol
  C.CNC1(C)CCS1=S   energy change +26 ± 1 kcal/mol, barrier 77 ± 2 kcal/mol
  C/N=C(/C)SSC.CC   energy change +15 ± 1 kcal/mol, barrier 82 ± 2 kcal/mol
  C/N=C(\C)SSC.CC   energy change +19 ± 1 kcal/mol, barrier 104 ± 1 kcal/mol

From CC1=C(N2NO2)N1.OC12[BH2-][NH+]1C2
  C[C-]1[NH2+]C1(OC12[BH2-][NH+]1C2)N1NO1   energy change -1 ± 1 kcal/mol, barrier 18 ± 1 kcal/mol
  CC1=NC1N1NO1.OC12[BH2-][NH+]1C2   energy change -42 ± 1 kcal/mol, barrier 25 ± 1 kcal/mol

From CC(=O)C1=NC(C)CC(=O)O1
  CC(=O)C(=O)N1C(=O)CC1C   energy change +5 ± 1 kcal/mol, barrier 57 ± 1 kcal/mol
  C/C=N/C(=O)C(C)=O.C=C=O   energy change +43 ± 1 kcal/mol, barrier 58 ± 1 kcal/mol
  CC(=O)C(=O)/N=C(/C)CC=O   energy change +18 ± 1 kcal/mol, barrier 70 ± 1 kcal/mol
  C=C(O)C1=NC(C)CC(=O)O1   energy change +3 ± 1 kcal/mol, barrier 72 ± 1 kcal/mol
  CC(=O)C(=O)NC(C)C=C=O   energy change +11 ± 1 kcal/mol, barrier 74 ± 1 kcal/mol
  C=CCC(=O)OC(=N)C(C)=O   energy change +18 ± 1 kcal/mol, barrier 75 ± 1 kcal/mol

From C#CC1(O)CC1.NCOC(=O)F
  C#CC1(OC(O)(F)OCN)CC1   energy change +1 ± 1 kcal/mol, barrier 44 ± 1 kcal/mol
  C#C[C@]1(O)CC[C@@](F)(OCN)O1   energy change -22 ± 1 kcal/mol, barrier 65 ± 1 kcal/mol

From C=C1C/C1=C(\O)F
  C=C=C(C)C(=O)F   energy change -40 ± 1 kcal/mol, barrier 44 ± 1 kcal/mol
  C=C1CC1=C=O.F   energy change +6 ± 1 kcal/mol, barrier 48 ± 1 kcal/mol

From C=C1CCOCC1OCO
  C=C1CCOCC1O.C=O   energy change +16 ± 1 kcal/mol, barrier 48 ± 1 kcal/mol
  CC1=CCOCC1.O=CO   energy change -12 ± 1 kcal/mol, barrier 49 ± 1 kcal/mol
  C[C@]12CCOC[C@H]1OCO2   energy change -12 ± 1 kcal/mol, barrier 57 ± 1 kcal/mol
  C1C[C@H]2COCO[C@H]2CO1   energy change -11 ± 1 kcal/mol, barrier 73 ± 1 kcal/mol
  C=C1CCOCC1=O.CO   energy change +11 ± 1 kcal/mol, barrier 77 ± 1 kcal/mol
  C[C@]12CCOC[C@@H]1O[C@H]2O   energy change +15 ± 1 kcal/mol, barrier 78 ± 2 kcal/mol
  C1C[C@H]2COCO[C@@H]2CO1   energy change -11 ± 1 kcal/mol, barrier 79 ± 1 kcal/mol
  C=C(CCO)C(=C)OCO   energy change +9 ± 1 kcal/mol, barrier 83 ± 1 kcal/mol
  OCO[C@H]1COC[C@@H]2C[C@H]21   energy change +39 ± 1 kcal/mol, barrier 84 ± 2 kcal/mol

From CC1=C(CCl)C1.NN1COCS1
  C[C@H]1C[C@]1(CCl)NN1COCS1   energy change -42 ± 1 kcal/mol, barrier 71 ± 1 kcal/mol